[R]C(=C)C with hydrogen cyanide (addition): calculated barriers against R (gas phase, electronic energies; relative to separate molecules; lowest routes found)

R = ethynyl: C#CC(=C)C.C#N → C#CC(=C)CC=N

R,barrier / eV,reaction energy / eV
2-thienyl,1.40 ± 0.03,-0.28 ± 0.03
tert-butyl,1.45 ± 0.03,-0.34 ± 0.03
ethynyl,1.45 ± 0.02,-0.32 ± 0.02
phenoxy,1.48 ± 0.04,-0.31 ± 0.04
methoxy,1.51 ± 0.02,-0.28 ± 0.02
H,1.52 ± 0.02,-0.33 ± 0.02
fluoro,1.55 ± 0.02,-0.28 ± 0.02
dihydroxyboryl,1.55 ± 0.02,-0.35 ± 0.02